Loss of acetylene, calculated barrier and reaction energy (electronic energies, gas phase; products apart; closed-shell steps only)

barrier, reaction energy in kJ/mol
C#CC(=O)C(=O)N(C)CO | C#C.CN1COC(=O)C1=O | 265 ± 3 | -1 ± 3
C#CC(C)(C)NC(C)(C)C | C#C.C=C(C)NC(C)(C)C | 265 ± 3 | +82 ± 3
C#CN(C=C)C(C)(C=O)OC | C#C.C=C=NC(C)(C=O)OC | 277 ± 3 | +97 ± 3
C=CS/C=C(C)\C(C)=C/C | C#C.C/C=C(/C)C(C)C=S | 282 ± 3 | +175 ± 3
C=CCC(C)=N | C#C.C=C(C)N | 284 ± 2 | +173 ± 2
C=CSC(=O)Br | C#C.OC(=S)Br | 287 ± 2 | +200 ± 2
C=CC1(C)C=CCC=C1 | C#C.CC1=CCCC=C1 | 300 ± 2 | +155 ± 2
C=CCC(=C)SCN | C#C.C=C(C)SCN | 305 ± 2 | +159 ± 2
C=CCC(=N)C(=O)OC | C#C.C=C(N)C(=O)OC | 306 ± 3 | +158 ± 3
C=CCC(=N)C1CC1 | C#C.C=C(N)C1CC1 | 306 ± 2 | +179 ± 2
C=CC/C(Br)=C(/C)O | C#C.C=C(Br)C(C)O | 317 ± 2 | +179 ± 2